Calculated relative energies of isomers, kJ/mol (gas phase, no zero-point energy; best shapes found; from a machine-learned potential, ±3 kJ/mol)

NC(O)(F)CC=O < N=C(F)CC(O)O < N[C@]1(F)C[C@@H](O)O1
0, 14, 56

---

CC1=CC1C(=O)NC=O < CC1C=C1C(=O)NC=O < CC1=C2C(=O)NCOC12 < CC1=C(C=O)C1OC=N < C=NC(=O)C1=C(C)C1O < CC1=C2C(O)=NCOC12 < C=C1C2=C(O)NCOC12 < C=C1C(=C=O)C1OCN
0, 32, 83, 119, 124, 130, 167, 172